Calculated reaction path (gas phase, no zero-point energy; machine-learned potential, ±2 kJ/mol)

Cl[C@]12O[C@H]1C[C@@H](Br)S2 → O=C1C[C@@H](Br)S[C@H]1Cl

Start (Å)
Cl 1.82 -2.53 -0.13
C 0.77 -1.18 -0.47
O 1.22 -0.29 -1.45
C 1.08 0.20 -0.09
C -0.17 1.02 0.13
C -1.30 0.04 0.46
Br -3.04 0.74 -0.00
S -0.98 -1.52 -0.43
H 2.01 0.44 0.40
H -0.05 1.73 0.95
H -0.40 1.57 -0.78
H -1.35 -0.17 1.52

Saddle point (Å), 169 kJ/mol above the start
Cl 1.63 -2.53 -0.80
C 0.63 -1.32 -0.22
O 2.02 0.44 -0.98
C 1.14 0.13 -0.09
C -0.20 0.93 -0.16
C -1.27 0.11 0.54
Br -3.08 0.64 0.14
S -1.01 -1.60 -0.04
H 1.46 0.15 0.99
H -0.08 1.91 0.32
H -0.45 1.06 -1.21
H -1.18 0.13 1.62

Product (Å), -107 kJ/mol from the start
Cl 0.37 -2.03 -1.47
C 0.71 -1.31 0.14
O 2.30 0.47 -0.18
C 1.15 0.14 -0.10
C -0.04 1.07 -0.15
C -1.26 0.37 0.45
Br -2.68 0.11 -0.87
S -0.70 -1.17 1.21
H 1.50 -1.89 0.60
H 0.21 1.97 0.42
H -0.21 1.36 -1.18
H -1.74 0.96 1.23

Bond lengths, start to saddle to product (Å; atoms in order): C2–O3 1.40, 2.37, 2.41; C4–H9 1.08, 1.13, 2.17; C2–H9 2.21, 2.08, 1.08